Easiest reactions found, calculated (electronic energies, gas phase; reactants and products apart; machine-learned potential)

Start: CC(=O)C1(C)C=C1N

| product | barrier (kcal/mol) | reaction energy (kcal/mol) |
|---|---|---|
| C[C@@]1(O)[C@@H]2C(=N)[C@@]21C | 43.7 ± 0.6 | 8.7 ± 0.6 |
| C[C@]12C[C@@]1(N)CC2=O | 52.2 ± 0.6 | -15.4 ± 0.6 |
| C=C(O)C1(C)C=C1N | 68.4 ± 0.6 | 11.7 ± 0.6 |

Start: B[C@H]1C[C@@H](N)C=C1N

| product | barrier (kcal/mol) | reaction energy (kcal/mol) |
|---|---|---|
| NC1=C[C@H]([NH3+])[C@@H]2[BH2-][C@H]12 | 35.4 ± 0.6 | 18.6 ± 0.6 |
| B/C=C(N)\C=C(/C)N | 75.5 ± 0.6 | -4.5 ± 0.6 |
| NC1C2[BH2-][NH+]3C(C2)C13 | 83.9 ± 0.6 | -11.7 ± 0.6 |

Start: C=C=C(F)Cl.CCSCCO

| product | barrier (kcal/mol) | reaction energy (kcal/mol) |
|---|---|---|
| CCSCCOC/C=C(\F)Cl | 44.9 ± 0.8 | -29.4 ± 0.8 |
| CCSCCO/C(C)=C(\F)Cl | 51.5 ± 0.8 | -32.0 ± 0.8 |
| C=CC(F)(Cl)OCCSCC | 52.6 ± 0.8 | -43.0 ± 0.8 |
| C=C=CF.CCSCC=O.Cl | 63.4 ± 0.8 | 4.1 ± 0.8 |

Start: C=C(C)/C=C1\CC1C

| product | barrier (kcal/mol) | reaction energy (kcal/mol) |
|---|---|---|
| C/C=C1\C=C(C)CC1 | 41.2 ± 2.0 | -35.4 ± 0.3 |